Easiest reactions found, calculated (gas phase, no zero-point energy; products apart; closed-shell steps only; from a machine-learned potential, ±0.6 kcal/mol)

# CCOCC(=O)SC

| product | barrier (kcal/mol) | reaction energy (kcal/mol) | kind |
|---|---|---|---|
| CCOCC(=S)OC | 65 | 14 | [1,3] shift of a group |
| C=C(O)SC.CC=O | 65 | 21 | loss of acetaldehyde |
| CCO/C=C(/O)SC | 70 | 21 | [1,3] hydrogen shift |
| CCOC=C=O.CS | 71 | 43 | loss of methanethiol |
| C=C.CSC(=O)CO | 72 | 15 | loss of ethylene |
| C=S.CCOCC=O | 123 | 39 |  |